Isomers, calculated energies in kJ/mol (electronic energies, gas phase; best shapes found; ±2 kJ/mol)

| isomer | energy |
|---|---|
| CC1=CNN=C(Cl)C1 | 0 |
| C[C@@]12CN=N[C@]1(Cl)C2 | 79 |
| CC1=C[NH2+][N-]C(Cl)=C1 | 135 |